Easiest reactions found, calculated (gas phase, electronic energies; products apart; closed-shell steps only; machine-learned potential)

Start: CCOCNS
→ C=NS.CCO: activation energy 57.4 ± 0.4 kcal/mol, reaction energy +14.8 ± 0.4 kcal/mol
→ CCOC=N.S: activation energy 68.3 ± 2.0 kcal/mol, reaction energy -6.4 ± 0.4 kcal/mol
→ C=C.OCNS: activation energy 72.5 ± 0.4 kcal/mol, reaction energy +17.9 ± 0.4 kcal/mol
→ C=O.CCNS: activation energy 77.4 ± 0.4 kcal/mol, reaction energy +14.3 ± 0.4 kcal/mol


Start: C[C@@H](Cl)[C@H](CN)N=O
→ C=N.CC(Cl)/C=N/O: activation energy 33.8 ± 0.6 kcal/mol, reaction energy +8.1 ± 0.6 kcal/mol
→ C[C@@H](Cl)[C@H](C=[NH2+])N[O-]: activation energy 40.8 ± 0.6 kcal/mol, reaction energy +26.2 ± 2.1 kcal/mol
→ C/C=C(/CN)N=O.Cl: activation energy 53.6 ± 0.6 kcal/mol, reaction energy +14.1 ± 0.6 kcal/mol
→ C=CC(CN)N=O.Cl: activation energy 60.5 ± 0.6 kcal/mol, reaction energy +20.8 ± 0.6 kcal/mol
→ CC(Cl)/C(CN)=N\O: activation energy 64.6 ± 0.6 kcal/mol, reaction energy -15.7 ± 0.6 kcal/mol
→ CC(Cl)/C(CN)=N/O: activation energy 65.6 ± 0.6 kcal/mol, reaction energy -17.4 ± 0.6 kcal/mol


Start: F[C@@H]1C[C@]12CSCO2
→ C=CC1(F)CSCO1: activation energy 46.4 ± 0.6 kcal/mol, reaction energy -18.4 ± 0.6 kcal/mol
→ C1=CC12CSCO2.F: activation energy 76.3 ± 0.6 kcal/mol, reaction energy +31.1 ± 0.6 kcal/mol
→ CC(F)C1=CSCO1: activation energy 84.4 ± 2.1 kcal/mol, reaction energy -14.9 ± 0.6 kcal/mol
→ OCSCC1=CC1F: activation energy 85.4 ± 0.6 kcal/mol, reaction energy +24.3 ± 0.6 kcal/mol
→ OCS/C=C1\CC1F: activation energy 85.5 ± 0.6 kcal/mol, reaction energy +19.0 ± 0.6 kcal/mol
→ F[C@]12CSCO[C@H]1C2: activation energy 106.7 ± 0.6 kcal/mol, reaction energy +1.8 ± 0.6 kcal/mol


Start: CC[C@@H]1O[C@@H](SC)CN1C
→ C/C=C/N(C)CC(O)SC: activation energy 54.1 ± 0.7 kcal/mol, reaction energy +10.4 ± 0.7 kcal/mol
→ C.C=[N+]1C[C@H]([S-])O[C@H]1CC: activation energy 86.8 ± 2.1 kcal/mol, reaction energy +46.1 ± 0.7 kcal/mol